Isomers, calculated energies in kcal/mol (gas phase, electronic energies; best shapes found; ±0.6 kcal/mol)

| isomer | energy |
|---|---|
| CCNOC(=S)OC | 0.0 |
| COC(=S)CCNO | 1.1 |
| COC1(S)CCNO1 | 2.8 |

| isomer | energy |
|---|---|
| C=C(C)CC(C)(F)Cl | 0.0 |
| C=C(C)C(F)(Cl)CC | 2.0 |
| C=C(C)C(C)(F)CCl | 3.2 |
| C=C(C)C(CF)CCl | 7.5 |
| CC1(C)CC1(F)CCl | 12.1 |

| isomer | energy |
|---|---|
| CCCC(C)(CC)OC=O | 0.0 |
| CC[C@@H]1[C@H](O)CC[C@]1(C)O | 1.3 |
| CC[C@H](C=O)[C@@](C)(O)CC | 10.8 |
| CC/C(=C\O)C(C)(O)CC | 19.3 |

| isomer | energy |
|---|---|
| BCCC/C=C1/CC[SiH2]C1 | 0.0 |
| BCC/C=C/C(=C\C)C[SiH3] | 18.7 |
| BCCC/C=C(/C=C)C[SiH3] | 19.5 |
| BC[C@H]1C[C@H]1/C(=C\C)C[SiH3] | 25.2 |